Calculated reactions (gas phase, no zero-point energy; relative to separate molecules; closed-shell steps only; machine-learned potential, ±0.8 kcal/mol)

COC(=O)CC#N.CP(C)C

| product | barrier (kcal/mol) | kind |
|---|---|---|
| COC(=O)CC(=N)CP(C)C | 92 | addition |
| COC1(CC#N)CO1.CPC | 97 |  |